Calculated reactions, lowest barriers found (electronic energies, gas phase; products apart; from a machine-learned potential)

reaction, barrier, reaction energy (kcal/mol)
F[C@@H]1[C@H]2C=C[C@]1(Cl)NO2>>FC1C=CC=C1Cl.N=O,33 ± 1,+30 ± 1
F[C@@H]1[C@H]2C=C[C@]1(Cl)NO2>>O=N[C@@]1(Cl)CC=C[C@H]1F,43 ± 1,+2 ± 1
F[C@@H]1[C@H]2C=C[C@]1(Cl)NO2>>ON[C@@]1(Cl)C=C=C[C@H]1F,91 ± 1,+60 ± 1
CC(C)=C=CC(C)S>>CC(C)=C[C@@H]1S[C@@H]1C,34 ± 1,-15 ± 1
CC(C)=C=CC(C)S>>CC(C)=C[C@@H]1S[C@H]1C,35 ± 1,-16 ± 1
CC(C)=C=CC(C)S>>C#CC(C)C.CC=S,44 ± 1,+26 ± 1
CC(C)=C=CC(C)S>>C#CC(C)C.C=CS,62 ± 1,+29 ± 1
CC(C)=C=CC(C)S>>C=CC=C=C(C)C.S,63 ± 2,+19 ± 1
CC(C)=C=CC(C)S>>CC(C)=C=CCCS,88 ± 2,+1 ± 1